Substituent effects on [R]C(=O)CC=O ([1,3] hydrogen shift), calculated (gas phase, no zero-point energy; closed-shell steps only; lowest routes found)

R = aminomethyl: NCC(=O)CC=O → NCC(=O)/C=C/O

barrier, reaction energy (kJ/mol)
R = ethyl, 258 ± 1, 13 ± 1
R = vinyl, 258 ± 1, 15 ± 1
R = cyanomethyl, 254 ± 2, 11 ± 2
R = propargyl, 256 ± 1, 13 ± 1
R = methoxy, 260 ± 1, 12 ± 1
R = phenyl, 257 ± 2, 16 ± 2
R = cyclopropyl, 256 ± 1, 12 ± 1
R = oxiranyl, 251 ± 1, 7 ± 1
R = bromo, 250 ± 2, 3 ± 2
R = hydroxy, 258 ± 1, 9 ± 1
R = 4-fluorophenyl, 254 ± 4, 13 ± 4
R = chloro, 251 ± 2, 4 ± 2
R = dimethylphosphino, 259 ± 2, 14 ± 2
R = tert-butyl, 260 ± 2, 15 ± 2
R = methyl, 257 ± 1, 11 ± 1
R = 4-cyanophenyl, 254 ± 4, 13 ± 4
R = phenoxy, 259 ± 2, 10 ± 2
R = acetyl, 241 ± 2, 8 ± 1
R = methylsulfinyl, 254 ± 2, 10 ± 2
R = trifluoromethoxy, 252 ± 3, 4 ± 3
R = ethynyl, 252 ± 1, 2 ± 1
R = cyclobutyl, 258 ± 2, 13 ± 2
R = carboxymethyl, 259 ± 2, 16 ± 2
R = trifluoromethyl, 246 ± 3, 1 ± 3
R = fluoromethyl, 250 ± 2, 6 ± 2
R = aminomethyl, 257 ± 2, 12 ± 2
R = propynyl, 255 ± 1, 5 ± 1
R = mercapto, 261 ± 2, 12 ± 2
R = dimethylamino, 264 ± 2, 24 ± 2
R = 2-hydroxyethyl, 265 ± 1, 10 ± 1
R = fluoro, 253 ± 2, 4 ± 2
R = cyano, 244 ± 2, -5 ± 2
R = isopropenyl, 259 ± 1, 17 ± 1
R = difluoromethyl, 250 ± 2, 4 ± 2
R = isopropyl, 260 ± 1, 15 ± 1
R = hydroxymethyl, 253 ± 1, 8 ± 1
R = methylsulfonyl, 247 ± 3, 1 ± 3
R = formyl, 244 ± 2, 5 ± 1
R = methylthio, 260 ± 2, 12 ± 2
R = amino, 270 ± 2, 24 ± 2
R = methoxymethyl, 261 ± 1, 9 ± 1
R = chloromethyl, 255 ± 2, 12 ± 2
R = methoxycarbonyl, 253 ± 2, 8 ± 2